Isomers, calculated energies in kcal/mol (electronic energies, gas phase; best shapes found; ±0.6 kcal/mol)

isomer,energy
O=C/C=C/C(F)(F)F,0.0
O=C1CC1C(F)(F)F,19.6
FC(F)(F)/C=C1\CO1,28.7
OC1=C(C(F)(F)F)C1,41.7

---

isomer,energy
CN(O)/C=N/C(=N)CF,0.0
NC(CF)/N=C\C=N\O,6.7
CC(N=O)/N=C(\N)CF,7.3
N=C(CF)/N=C/CNO,11.3
N/C(CF)=N\C1CN1O,15.9
N[C@]1(CF)N[C@H]2CN2O1,16.9
NC(CF)/N=C/CN=O,22.9
N/C(CF)=N\C1C[NH+]1[O-],32.1
C=[N+](O)[CH-]/N=C(\N)CF,32.5